Isomers by computed energy, kcal/mol (electronic energies, gas phase; best shapes found; machine-learned potential)

| isomer | energy |
|---|---|
| C=C=NC/C(CNN)=N\C | 0.0 |
| C=C=NC/C(=C\NN)NC | 2.7 ± 0.8 |
| C#CNC/C(CNN)=N/C | 14.6 ± 0.8 |
| C#CN1CC1(CNN)NC | 30.8 ± 0.8 |

| isomer | energy |
|---|---|
| CC1=C(S)CCNC1F | 0.0 |
| C[C@@]1(C=S)CCN[C@@H]1F | 6.6 ± 0.6 |
| C=NC(F)C(C)(C)C=S | 21.6 ± 0.6 |
| C[C@]12CCN([C@H]1S)[C@@H]2F | 31.1 ± 0.7 |
| C[C@]12[C@@H](F)[NH2+]C[C@H]1[C@@H]2[S-] | 63.6 ± 0.6 |

| isomer | energy |
|---|---|
| CC1=CC=CSC1C | 0.0 |
| CC1=C(C)SC=CC1 | 3.1 ± 0.6 |
| CC1=C(C)C(S)C=C1 | 3.2 ± 0.6 |
| CC1=C(S)C=CC1C | 3.4 ± 0.6 |
| CC1=CC=CC1(C)S | 4.2 ± 0.6 |
| C=C1SC=CCC1C | 5.3 ± 0.6 |
| C[C@@H]1C=C[C@H]2S[C@@]12C | 5.5 ± 0.6 |
| C=C1[C@H](C)C=C[C@H]1S | 10.8 ± 0.6 |

| isomer | energy |
|---|---|
| O=C1CCC(F)=NC1 | 0.0 |
| C=CC(=O)/C(F)=N\C | 26.6 ± 0.6 |
| C=NC1(F)CCC1=O | 29.5 ± 0.6 |
| C=NC1(F)CC=C1O | 42.3 ± 0.6 |

| isomer | energy |
|---|---|
| CC1CCOC1=O | 0.0 |
| O=C1CCCCO1 | 3.8 ± 0.3 |
| CC(=O)/C=C\CO | 27.0 ± 0.3 |
| C=C(C=O)CCO | 29.9 ± 0.3 |
| C=C(O)/C=C\CO | 38.2 ± 0.3 |
| O=C1CC1CCO | 53.5 ± 0.3 |

| isomer | energy |
|---|---|
| CC1(CN)CCOCO1 | 0.0 |
| C/C(=C\N)CCOCO | 8.5 ± 0.6 |
| C=C(CN)CCOCO | 14.0 ± 0.6 |
| C/C(=C/COCO)CN | 15.5 ± 0.6 |

| isomer | energy |
|---|---|
| O=C(NCC[SiH3])[C@@H]1N[C@@H]1O | 0.0 |
| OC1C=C(NCC[SiH3])ON1 | 34.4 ± 0.7 |
| NO/C(=C\C=O)NCC[SiH3] | 38.0 ± 0.7 |
| ONC(O)C=C=NCC[SiH3] | 52.9 ± 0.7 |
| OC1C/C(=[NH+]/CC[SiH3])O[N-]1 | 55.4 ± 0.7 |
| OC1C/C(=[NH+]\CC[SiH3])O[N-]1 | 57.7 ± 0.7 |

| isomer | energy |
|---|---|
| [C-]#[N+]CS/C=C/O | 0.0 |
| O[C@@H](C=S)[C@H]1C=N1 | 17.6 ± 0.5 |
| O[C@@H](C=S)[C@@H]1C=N1 | 18.9 ± 0.5 |
| O/C=C/SC1C=N1 | 19.2 ± 0.5 |
| N=C[C]S/C=C/O | 35.5 ± 0.5 |
| OC(C=S)N1C=C1 | 54.3 ± 0.5 |

| isomer | energy |
|---|---|
| CC=C=CC#N | 0.0 |
| CC#CC=C=N | 22.5 ± 0.4 |
| CC#CC1C=N1 | 41.8 ± 0.4 |
| C=C=C=C[C]N | 59.1 ± 0.4 |

| isomer | energy |
|---|---|
| CCC(CC)[SiH2]SC | 0.0 |
| CCC([SiH3])(CC)SC | 23.5 ± 0.6 |
| CCC(C)([SiH3])CSC | 23.9 ± 0.6 |